Calculated reaction path (gas phase, electronic energies; ±0.6 kcal/mol)

NCC1CCC1.O=P([O-])(O)O → CCCC(CN)OP(=O)([O-])O

Start (Å)
C -0.668 0.506 1.887
N -0.106 1.423 2.890
C 0.338 -0.555 1.517
C 1.533 -0.148 0.627
C 1.386 -1.493 -0.119
C -0.059 -1.570 0.421
H -0.912 1.071 0.987
H -1.594 0.022 2.229
H -0.707 2.230 2.991
H -0.075 0.970 3.795
H 0.692 -1.080 2.413
H 1.237 0.675 -0.022
H 2.482 0.078 1.112
H 1.508 -1.474 -1.199
H 2.020 -2.268 0.318
H -0.443 -2.540 0.736
H -0.746 -1.094 -0.277
O -1.213 1.112 -1.251
P -1.005 1.085 -2.720
O -0.902 2.276 -3.586
O -2.177 0.124 -3.335
O 0.335 0.181 -2.980
H -2.543 -0.354 -2.589
H 0.726 0.514 -3.790

Saddle point (Å), 83.4 kcal/mol above the start
C -0.428 -0.902 1.574
N -0.932 0.379 2.053
C 0.614 -0.908 0.473
C -1.458 -0.397 -1.173
C -0.352 -1.211 -1.796
C 0.484 -1.844 -0.693
H -1.279 -1.503 1.262
H 0.036 -1.411 2.430
H -1.396 0.811 1.258
H -0.151 0.998 2.243
H 1.614 -0.811 0.869
H -2.066 0.150 -1.898
H -2.105 -0.949 -0.492
H 0.318 -0.543 -2.337
H -0.696 -1.976 -2.517
H -0.007 -2.756 -0.322
H 1.470 -2.131 -1.060
O 1.538 0.703 -0.506
P 1.094 2.141 -0.326
O 1.833 3.223 -1.000
O -0.458 2.182 -0.620
O 1.180 2.436 1.285
H -0.804 1.230 -0.715
H 1.608 3.290 1.369

Product (Å), -15.2 kcal/mol from the start
C -1.254 0.141 0.930
N -1.589 1.080 1.998
C 0.217 0.130 0.494
C -1.257 -2.122 -1.431
C 0.185 -1.628 -1.417
C 0.720 -1.210 -0.049
H -1.854 0.397 0.057
H -1.546 -0.864 1.245
H -1.175 1.979 1.752
H -1.087 0.800 2.832
H 0.822 0.366 1.375
H -1.516 -2.513 -2.417
H -1.401 -2.923 -0.703
H 0.296 -0.781 -2.096
H 0.825 -2.427 -1.802
H 0.511 -1.990 0.692
H 1.807 -1.120 -0.120
O 0.446 1.108 -0.512
P 1.096 2.548 -0.094
O 1.275 3.289 -1.359
O 0.375 3.067 1.094
O 2.576 2.076 0.430
H -1.959 -1.327 -1.194
H 3.142 2.124 -0.344

Bond lengths, start to saddle to product (Å; atoms in order): C3–C4 1.55, 2.70, 3.31; O21–H23 0.96, 1.02, 5.48; C3–O18 3.58, 2.10, 1.42; C4–H23 5.20, 1.81, 1.09


CC1(S)CC[SiH2]O1 → CC(=S)CC[SiH2]O

Start (Å)
C -0.188 -1.875 0.904
C -0.097 -0.410 0.547
S 0.073 0.631 2.057
C 1.111 -0.078 -0.343
C 0.855 1.275 -1.033
Si -1.013 1.251 -1.170
O -1.270 -0.048 -0.165
H 0.705 -2.189 1.441
H -1.059 -2.060 1.530
H -0.285 -2.459 -0.012
H -1.143 0.343 2.534
H 2.034 -0.091 0.236
H 1.176 -0.869 -1.092
H 1.182 2.103 -0.405
H 1.379 1.347 -1.984
H -1.686 2.470 -0.688
H -1.539 0.921 -2.508

Saddle point (Å), 39.3 kcal/mol above the start
C -0.098 -1.940 0.887
C 0.092 -0.457 0.723
S 0.119 0.501 2.240
C 1.104 -0.074 -0.351
C 0.810 1.334 -0.891
Si -1.041 1.277 -1.018
O -1.311 0.105 0.204
H 0.827 -2.359 1.281
H -0.894 -2.140 1.598
H -0.322 -2.416 -0.069
H -1.303 0.582 1.248
H 2.098 -0.139 0.091
H 1.051 -0.803 -1.165
H 1.110 2.086 -0.162
H 1.326 1.523 -1.829
H -1.804 2.478 -0.661
H -1.534 0.700 -2.278

Product (Å), 4.2 kcal/mol from the start
C 0.669 -2.080 1.318
C 0.486 -0.612 1.072
S -0.081 0.383 2.228
C 0.894 -0.171 -0.309
C 0.523 1.247 -0.725
Si -1.250 1.451 -1.280
O -2.313 0.634 -0.333
H 1.637 -2.415 0.941
H 0.573 -2.319 2.373
H -0.098 -2.621 0.759
H -2.207 0.751 0.613
H 1.981 -0.310 -0.335
H 0.501 -0.912 -1.015
H 0.748 1.941 0.087
H 1.146 1.545 -1.574
H -1.564 2.894 -1.351
H -1.413 0.852 -2.619

Changing bonds at start, saddle and product (Å; atoms numbered as listed): C2–O7 1.42, 1.60, 3.37; S3–H11 1.34, 1.74, 2.70; O7–H11 2.73, 1.15, 0.96